Calculated reaction energies (gas phase, no zero-point energy; products apart; from a machine-learned potential)

# CC[C@@H](F)N(O)[C@]1(C)CN1

| product | reaction energy (kcal/mol) |
|---|---|
| C/C=C\N(O)C1(C)CN1.F | 19.6 ± 0.7 |
| CC1=NC1.CCC(F)NO | 26.6 ± 0.7 |
| CC/C(F)=N/C1(C)CN1.O | -27.7 ± 0.7 |
| CCC(F)N(O)/C(C)=N/C | -12.6 ± 0.7 |
| CC/C(F)=N\C1(C)CN1.O | -26.1 ± 0.7 |


# CC/C=C(\CC)[C@@H]1C[C@@H]1C

| product | reaction energy (kcal/mol) |
|---|---|
| C=CC/C=C(/CC)CCC | -4.0 ± 0.4 |
| C=CC/C=C(\CC)CCC | -4.2 ± 0.4 |


# N=C(Cl)C(P)OSN

| product | reaction energy (kcal/mol) |
|---|---|
| Cl.N=C=C(P)OSN | 31.1 ± 0.6 |
| N=C(Cl)C=P.NSO | 12.5 ± 0.6 |
| N=C(Cl)C(O)P.N=S | 32.2 ± 2.1 |


# OC1=NCB[C@@H](O)C[C@@]12CO2

| product | reaction energy (kcal/mol) |
|---|---|
| C=C1COB(CO)CN=C1O | -50.9 ± 0.8 |
| OC1=[BH-]C[NH+]=C(O)C2(CO2)C1 | 34.1 ± 0.8 |
| O[C@]12NCB[C@H](C[C@@]13CO3)O2 | -0.5 ± 0.8 |
| OCC1=C(O)N=CBC(O)C1 | -3.2 ± 0.8 |
| OCC1=CC(O)BCN=C1O | -16.3 ± 0.8 |
| OC1=NC[BH-]([OH2+])C=CC12CO2 | -6.9 ± 0.8 |
| COC1=C(O)N=CBC(O)C1 | 7.1 ± 0.8 |